Calculated reactions, lowest barriers found (gas phase, no zero-point energy; reactants and products apart; ±2 kJ/mol)

{
  "reactant": "C[BH2-]/[O+]=C/CC(N)=O",
  "reactions_kj_mol": [
    {
      "product": "C=C[OH+][BH2-]C.N=C=O",
      "reaction_energy": 113,
      "barrier": 174,
      "type": "loss of isocyanic acid"
    },
    {
      "product": "C[BH2-]/[O+]=C/CC(=N)O",
      "reaction_energy": 52,
      "barrier": 202,
      "type": "[1,3] hydrogen shift"
    },
    {
      "product": "C[BH2-]O/C=C/C(=[NH2+])O",
      "reaction_energy": 30,
      "barrier": 211,
      "type": "[1,3] hydrogen shift"
    },
    {
      "product": "C[BH2-][OH+]C1CC(=O)N1",
      "reaction_energy": 49,
      "barrier": 216
    },
    {
      "product": "CBOCCC(N)=O",
      "reaction_energy": -193,
      "barrier": 217
    },
    {
      "product": "C[BH2-][OH+]C1CC(=N)O1",
      "reaction_energy": 112,
      "barrier": 299
    }
  ]
}

{
  "reactant": "O=C(F)CS.Oc1ccccc1",
  "reactions_kj_mol": [
    {
      "product": "O=C1C=CC=C[C@H]1[C@@](O)(F)CS",
      "reaction_energy": 29,
      "barrier": 115,
      "type": "addition"
    },
    {
      "product": "OC(F)(CS)Oc1ccccc1",
      "reaction_energy": -29,
      "barrier": 158,
      "type": "addition"
    },
    {
      "product": "O[C@H]1C=CC=C[C@@H]1O/C(F)=C/S",
      "reaction_energy": 192,
      "barrier": 279,
      "type": "addition"
    }
  ]
}

{
  "reactant": "CNC.O=C(F)CS",
  "reactions_kj_mol": [
    {
      "product": "CN(C)C(=O)CS.F",
      "reaction_energy": -56,
      "barrier": 46
    },
    {
      "product": "C[NH+](C)C(O)(F)C[S-]",
      "reaction_energy": 12,
      "barrier": 68,
      "type": "addition"
    },
    {
      "product": "CNCC(=O)CS.F",
      "reaction_energy": -1,
      "barrier": 258
    }
  ]
}